Computed reactions and their energies (electronic energies, gas phase; relative to separate molecules; machine-learned potential, ±0.8 kcal/mol)

reactant: C#N.COC(=O)C1=CC(=O)C=CC1=O
product: COC1=C2C(=O)C=CC(=O)C2N=CO1
reaction energy: 3.9 kcal/mol

reactant: C#N.COC(=O)C1=CC(=O)C=CC1=O
product: COC(=O)C1=CC(O)(C#N)C=CC1=O
reaction energy: -6.4 kcal/mol

reactant: C#N.COC(=O)C1=CC(=O)C=CC1=O
product: COC(=O)C1=C2C=CC(=O)C1N=CO2
reaction energy: 41.9 kcal/mol

reactant: C#N.COC(=O)C1=CC(=O)C=CC1=O
product: COC(=O)C1=CC(=O)C2C=C1OC=N2
reaction energy: 44.6 kcal/mol

reactant: C#N.COC(=O)C1=CC(=O)C=CC1=O
product: COC(=O)C12C=C(C=CC1=O)OC=N2
reaction energy: 47.5 kcal/mol


reactant: F.O=C1C=CC(=O)C(CF)=C1
product: O=C1C=CC(O)(F)C=C1CF
reaction energy: -3.0 kcal/mol

reactant: F.O=C1C=CC(=O)C(CF)=C1
product: O=C1C=CC(O)(F)C(CF)=C1
reaction energy: -3.6 kcal/mol

reactant: F.O=C1C=CC(=O)C(CF)=C1
product: O=C1C=C(CF)C(=O)C(F)C1
reaction energy: -4.5 kcal/mol

reactant: F.O=C1C=CC(=O)C(CF)=C1
product: O=C1CC(F)C(=O)C=C1CF
reaction energy: -4.9 kcal/mol

reactant: F.O=C1C=CC(=O)C(CF)=C1
product: O=C1C=CC(=O)C(F)(CF)C1
reaction energy: -3.6 kcal/mol

reactant: F.O=C1C=CC(=O)C(CF)=C1
product: O=C1C=CC(=O)[C@H](CF)[C@H]1F
reaction energy: -3.4 kcal/mol

reactant: F.O=C1C=CC(=O)C(CF)=C1
product: O=C1C(CF)=CC(O)=CC1F
reaction energy: 4.8 kcal/mol


reactant: F.O=C1C=CC(=O)C=C1
product: O=C1C=CC(O)(F)C=C1
reaction energy: -0.5 kcal/mol

reactant: F.O=C1C=CC(=O)C=C1
product: O=C1C=CC(=O)C(F)C1
reaction energy: -4.7 kcal/mol

reactant: F.O=C1C=CC(=O)C=C1
product: O=C1C=CC(O)=CC1F
reaction energy: 4.8 kcal/mol

reactant: F.O=C1C=CC(=O)C=C1
product: C=CC(=O)/C=C\C(=O)F
reaction energy: 5.1 kcal/mol